Calculated reaction path (gas phase, electronic energies; from a machine-learned potential, ±4 kJ/mol)

CC(N)C1=C[NH+]([BH2-]C(=O)OCS)O1 → CC(N)C(=O)/C=[NH+]/[BH2-]C(=O)OCS (ring opening)

Start (Å)
B 1.45 1.11 -1.54
C -0.14 0.95 -1.66
O -0.95 0.62 -0.82
O -0.56 1.26 -2.93
C -1.96 1.15 -3.14
S -2.54 -0.54 -3.37
H 2.06 0.50 -2.37
H 1.79 2.27 -1.47
H -2.16 1.73 -4.03
H -2.50 1.54 -2.29
H -2.18 -0.64 -4.66
C 0.71 -2.14 3.01
C -0.04 -1.21 2.06
N -0.89 -0.30 2.81
C 0.88 -0.37 1.26
C 1.28 0.89 1.13
N 1.94 0.53 -0.13
O 1.54 -0.86 0.12
H 0.01 -2.79 3.53
H 1.41 -2.77 2.46
H 1.26 -1.56 3.74
H -0.58 -1.82 1.33
H -1.50 0.19 2.17
H -1.47 -0.82 3.45
H 1.11 1.87 1.52
H 2.96 0.54 -0.09

Saddle point (Å), 62 kJ/mol above the start
B 1.42 1.26 -1.48
C -0.16 1.35 -1.74
O -1.03 1.24 -0.91
O -0.47 1.62 -3.04
C -1.86 1.72 -3.32
S -2.68 0.12 -3.48
H 2.11 0.88 -2.38
H 1.81 2.35 -1.06
H -1.93 2.27 -4.25
H -2.37 2.24 -2.52
H -2.25 -0.13 -4.73
C 1.07 -2.22 3.12
C 0.03 -1.64 2.17
N -0.88 -0.76 2.90
C 0.67 -0.80 1.12
C 0.90 0.51 0.97
N 1.68 0.44 -0.22
O 1.19 -1.35 0.01
H 0.59 -2.86 3.85
H 1.80 -2.82 2.57
H 1.58 -1.41 3.64
H -0.48 -2.46 1.66
H -1.61 -0.43 2.29
H -1.32 -1.27 3.65
H 0.52 1.43 1.38
H 2.61 0.07 -0.09

Product (Å), -261 kJ/mol from the start
B 1.44 1.18 -1.64
C -0.19 1.27 -1.69
O -0.97 0.74 -0.92
O -0.63 2.07 -2.68
C -2.04 2.22 -2.78
S -2.85 0.83 -3.61
H 1.94 1.01 -2.71
H 1.85 2.16 -1.05
H -2.21 3.13 -3.33
H -2.49 2.27 -1.79
H -2.48 1.18 -4.85
C 1.00 -1.87 3.49
C 0.18 -1.78 2.20
N -0.76 -0.67 2.29
C 1.12 -1.57 1.04
C 1.20 -0.20 0.44
N 1.68 -0.08 -0.74
O 1.80 -2.47 0.58
H 0.34 -2.05 4.33
H 1.72 -2.67 3.42
H 1.52 -0.92 3.67
H -0.29 -2.76 2.02
H -1.36 -0.62 1.48
H -1.35 -0.77 3.10
H 0.81 0.67 0.95
H 2.01 -0.96 -1.14

Changing bonds at start, saddle and product (Å; atoms numbered as listed): N17-O18 1.47, 1.87, 2.73